[R]C[Si](C)(C)Cl with methylborane: computed barriers against R (electronic energies, gas phase; reactants and products apart; lowest routes found; from a machine-learned potential, ±0.6 kcal/mol)

R = vinyl: BC.C=CC[Si](C)(C)Cl → BC(C=C)[Si](C)(C)Cl.C

| R | barrier (kcal/mol) | reaction energy (kcal/mol) |
|---|---|---|
| methyl | 27.4 | -5.0 |
| chloro | 28.2 | -5.2 |
| vinyl | 28.9 | -6.0 |
| mercapto | 29.1 | -6.3 |
| isopropyl | 31.3 | -5.2 |
| cyanomethyl | 31.6 | -5.2 |